Loss of methanethiol: 6 computed examples (gas phase, no zero-point energy; products apart; closed-shell steps only; ±0.5 kcal/mol)

barrier, reaction energy in kcal/mol
- CSC(O)(F)[SiH2]S → CS.O=C(F)[SiH2]S: 41.9, 3.5
- C/C=C(C)/C(=C/N)SC → C=CC(C)=C=CN.CS: 84.6, 41.1
- CCN(OSC)C(O)(Cl)SC → CCN(OSC)C(=O)Cl.CS: 37.4, -2.6
- CSC1(C)CCP1 → CC1=PCC1.CS: 66.5, 21.5
- CSC1CCCNC1 → C1=CCNCC1.CS: 77.2, 23.9
- C/N=C(/O[SiH3])SC → C/N=[C-]/[O+]=[SiH2].CS: 72.7, 71.0